Ring closure (ring of 5), calculated (gas phase, electronic energies; closed-shell steps only; from a machine-learned potential)

barrier in kcal/mol
CC(=N)C1N=C1[C]O>>C[C-]1[NH+]=C(O)C2=NC21  23.1 ± 0.6
C=C/C(Br)=C(/C)N>>C[C-]1[NH2+]CC=C1Br  53.3 ± 0.5
O=C=C=NC1=C=CO1>>[O-]C1=C=[N+]=C2OC=C12  13.4 ± 2.1
N=C([O-])Cc1ccncc1>>O=C1CC2=C[CH-]N=CC2N1  34.0 ± 0.7
C=C=NC#CC(C)C>>CC(C)C1=[C-][N+]#CC1  74.0 ± 2.1
C=CSC(=S)SCO>>OCS[C-]1SCC=[S+]1  32.6 ± 0.6
C=C([O-])c1ccccc1>>O=C1CC2C=C[CH-]C1=C2  108.0 ± 0.7
CN1C=C1OC#CF>>C[N+]12C=C1O[C-]=C2F  17.5 ± 0.6